Computed barriers for different R in [R]CN=C=N with hydrogen chloride (addition) (gas phase, no zero-point energy; relative to separate molecules; lowest routes found; from a machine-learned potential)

R = cyanomethyl: Cl.N#CCCN=C=N → N#CCCNC(=N)Cl

barrier, reaction energy (kcal/mol)
R = aminomethyl, 9.3 ± 0.5, -18.1 ± 0.5
R = 4-methoxyphenyl, 14.1 ± 0.9, -19.6 ± 0.9
R = cyclopropyl, 14.8 ± 0.6, -19.5 ± 0.6
R = H, 14.8 ± 0.3, -19.6 ± 0.4
R = phenyl, 15.1 ± 0.8, -19.6 ± 0.8
R = allyl, 15.3 ± 0.6, -19.1 ± 0.6
R = methylsulfonyl, 15.4 ± 0.6, -20.8 ± 0.6
R = 2-thienyl, 15.4 ± 0.7, -19.9 ± 0.7
R = chloromethyl, 15.8 ± 0.5, -19.6 ± 0.5
R = methoxymethyl, 15.9 ± 0.6, -18.5 ± 0.6
R = vinyl, 15.9 ± 0.5, -19.8 ± 0.5
R = hydroxy, 16.1 ± 0.4, -22.4 ± 0.4
R = 2-hydroxyethyl, 16.6 ± 0.6, -20.0 ± 0.6
R = cyanomethyl, 16.8 ± 0.6, -18.8 ± 0.6
R = mercapto, 17.5 ± 0.4, -19.3 ± 0.4
R = difluoromethyl, 18.1 ± 0.6, -20.5 ± 0.6
R = dihydroxyboryl, 18.5 ± 0.6, -17.6 ± 0.6
R = fluoro, 19.1 ± 0.4, -20.5 ± 0.4
R = chloro, 19.1 ± 0.4, -20.5 ± 0.4